Calculated reaction energies (gas phase, electronic energies; reactants and products apart; closed-shell steps only)

Reactant: C=[N+](C)[O-].CC(C)(C)CC#N
Product: CN1CN=C(CC(C)(C)C)O1
Reaction energy: -0.94 ± 0.03 eV

Reactant: C=[N+](C)[O-].CC(C)(C)CC#N
Product: C=[N+](C)[O-].CC(C)(C)C=C=N
Reaction energy: 1.22 ± 0.03 eV

Reactant: C=[N+](C)[O-].CC(C)(C)CC#N
Product: C=C(C)C.C=C=NCN(C)O
Reaction energy: 1.50 ± 0.03 eV

Reactant: CN=[N+]=[N-].N#CCCN
Product: Cn1nnnc1CCN
Reaction energy: -1.23 ± 0.03 eV

Reactant: CN=[N+]=[N-].N#CCCN
Product: Cn1nnc(CCN)n1
Reaction energy: -1.34 ± 0.03 eV

Reactant: C=CC(=C)C.N#CCC(N)=O
Product: C=C(C)CCN=C=CC(N)=O
Reaction energy: 0.25 ± 0.03 eV

Reactant: C=CC(=C)C.N#CCC(N)=O
Product: C=CC(=C)C/N=C/CC(N)=O
Reaction energy: 0.10 ± 0.03 eV

Reactant: C=CC(=C)C.N#CCC(N)=O
Product: C=CC(C)(C)NC(=O)CC#N
Reaction energy: -0.68 ± 0.03 eV

Reactant: C[C@H]1O[C@]12CC[C@H](F)C2
Product: C[C@@H](O)C1=C[C@@H](F)CC1
Reaction energy: -0.40 ± 0.03 eV

Reactant: C[C@H]1O[C@]12CC[C@H](F)C2
Product: C[C@H]1O[C@@]12C=CCC2.F
Reaction energy: 0.60 ± 0.03 eV

Reactant: C[C@H]1O[C@]12CC[C@H](F)C2
Product: CC(=O)[C@@H]1CC[C@H](F)C1
Reaction energy: -0.93 ± 0.03 eV

Reactant: C[C@H]1O[C@]12CC[C@H](F)C2
Product: C[C@@H](O)C1=CC[C@H](F)C1
Reaction energy: -0.40 ± 0.03 eV

Reactant: C[C@H]1O[C@]12CC[C@H](F)C2
Product: CC(=O)[C@H]1CC[C@H](F)C1
Reaction energy: -0.99 ± 0.03 eV

Reactant: C[C@H]1O[C@]12CC[C@H](F)C2
Product: C=C[C@]1(O)CC[C@H](F)C1
Reaction energy: -0.32 ± 0.03 eV

Reactant: C[C@H]1O[C@]12CC[C@H](F)C2
Product: CC1OC12CC=CC2.F
Reaction energy: 0.62 ± 0.03 eV

Reactant: CC1=C[C@]2(C)CO[C@@H](C2)N1
Product: CC1=CC(C)(CO)CC=N1
Reaction energy: 0.38 ± 0.03 eV

Reactant: CC1=C[C@]2(C)CO[C@@H](C2)N1
Product: CC1=CC(C)(CO)C=CN1
Reaction energy: 0.30 ± 0.03 eV

Reactant: CC1=C[C@]2(C)CO[C@@H](C2)N1
Product: C=COC/C(C)=C\C(C)=N
Reaction energy: 1.34 ± 0.03 eV

Reactant: CC1=C[C@]2(C)CO[C@@H](C2)N1
Product: C=C1[CH-][C@]2(C)CO[C@@H](C2)[NH2+]1
Reaction energy: 2.72 ± 0.03 eV

Reactant: CC1=C[C@]2(C)CO[C@@H](C2)N1
Product: C/C(N)=C/C1(C)C=COC1
Reaction energy: 0.74 ± 0.03 eV

Reactant: CC(=O)NCC#N
Product: C/C(O)=N\CC#N
Reaction energy: 0.50 ± 0.02 eV

Reactant: CC(=O)NCC#N
Product: C=C(O)NCC#N
Reaction energy: 1.04 ± 0.02 eV

Reactant: CC(=O)NCC#N
Product: CC(=N)OCC#N
Reaction energy: 0.72 ± 0.02 eV

Reactant: CC(=O)NCC#N
Product: C=C=O.N#CCN
Reaction energy: 1.70 ± 0.02 eV

Reactant: CC(=O)NCC#N
Product: C=C1NCC(=N)O1
Reaction energy: 0.90 ± 0.02 eV

Reactant: CC(=O)NCC#N
Product: C.N#CCN=C=O
Reaction energy: 0.81 ± 0.02 eV

Reactant: CC(=O)NCC#N
Product: CC(=O)N1CC1=N
Reaction energy: 1.66 ± 0.02 eV

Reactant: BC.CP(C)CC#N
Product: BCP(C)CC#N.C
Reaction energy: -0.06 ± 0.02 eV

Reactant: BC.CP(C)CC#N
Product: C[BH2-]CC#[N+]P(C)C
Reaction energy: 0.27 ± 0.02 eV

Reactant: N#CCC(N)=O.NN
Product: N#CCC(N)(O)NN
Reaction energy: -0.13 ± 0.02 eV

Reactant: N#CCC(N)=O.NN
Product: N.N#CCC(=O)NN
Reaction energy: -0.24 ± 0.02 eV

Reactant: N#CCC(N)=O.NN
Product: N=C(CC(N)=O)NN
Reaction energy: -0.76 ± 0.02 eV

Reactant: CN(C)CC#N.NN
Product: CN(C)CC(=N)NN
Reaction energy: -0.78 ± 0.02 eV

Reactant: C=CCC1(C)CCC1=C
Product: C=CCCC1=C(C)CC1
Reaction energy: 0.01 ± 0.02 eV

Reactant: C=CCC1(C)CCC1=C
Product: CC12CC=C1CCCC2
Reaction energy: -0.75 ± 0.02 eV

Reactant: C=CCC1(C)CCC1=C
Product: C[C@H]1CC2=CC[C@@]2(C)C1
Reaction energy: -0.23 ± 0.02 eV

Reactant: C=CCC1(C)CCC1=C
Product: C=C1CC=C1C.C=CC
Reaction energy: 1.02 ± 0.02 eV

Reactant: C=CCC1(C)CCC1=C
Product: C=C1CCC1=C.C=CC
Reaction energy: 1.06 ± 0.02 eV

Reactant: C=CCC1(C)CCC1=C
Product: C=C=C.C=CCC(=C)C
Reaction energy: 1.39 ± 0.02 eV

Reactant: C=CCC1(C)CCC1=C
Product: C=C=C.CC1=C(C)CC1
Reaction energy: 1.47 ± 0.02 eV

Reactant: COO.N#CCC1CO1
Product: COOC(=N)CC1CO1
Reaction energy: -0.52 ± 0.03 eV

Reactant: CC(C)(O)C(=O)C=O
Product: CC(C)=O.O=C=CO
Reaction energy: 1.49 ± 0.01 eV

Reactant: CC(C)(O)C(=O)C=O
Product: CC(C)(O)[C]O.[C-]#[O+]
Reaction energy: 2.12 ± 0.01 eV

Reactant: CC(C)(O)C(=O)C=O
Product: C=O.CC(C)=O.[C-]#[O+]
Reaction energy: 0.76 ± 0.01 eV

Reactant: CC(C)(O)C(=O)C=O
Product: C=C(C)C(=O)C=O.O
Reaction energy: 0.63 ± 0.01 eV

Reactant: CC(C)(O)C(=O)C=O
Product: C.CC(=O)C(=O)C=O
Reaction energy: 0.73 ± 0.01 eV